Ring opening, calculated (gas phase, no zero-point energy)

(reaction energy, barrier; kcal/mol)
CCC1(N)CC1=S → C=C([S-])C(=[NH2+])CC: -15.2 ± 0.5, 7.7 ± 0.5
[O-]c1c[n+]#co1 → O=C=CN=C=O: -45.4 ± 0.5, 10.8 ± 2.0
NN=C=C=NC1=CS1 → NN=C=C=[N+]=C=C[S-]: -9.2 ± 0.7, 10.1 ± 0.6
CC1=NC(ONC#N)S1 → CC(=S)/N=C/ONC#N: -7.8 ± 0.7, 12.4 ± 0.7
CCC(CC)C1=CCO1 → C=CC(=O)C(CC)CC: -25.9 ± 0.4, 28.1 ± 0.4
CC1(N)CC=C1N → C=C/C(N)=C(\C)N: -9.7 ± 0.5, 30.9 ± 0.5